Lowest calculated barriers found (gas phase, no zero-point energy; reactants and products apart; closed-shell steps only; from a machine-learned potential, ±3 kJ/mol)

Start: C=C(O)C(=O)/C=N/N

| product | barrier (kJ/mol) | reaction energy (kJ/mol) | kind |
|---|---|---|---|
| NN1C=C(O)C(=O)C1 | 161 | -17 |  |
| N/N=C/C1(O)CC1=O | 174 | 140 |  |
| NNC1CC(=O)C1=O | 219 | 67 |  |
| C=C(O)C(=O)C#N.N | 274 | -47 | loss of ammonia |
| CC(=O)C(=O)/C=N/N | 288 | -14 | [1,3] hydrogen shift |
| C=C=O.N/N=C/C=O | 431 | 95 | loss of ketene |

* * *

Start: C=C(Cl)C=O.CC(F)(Cl)CS

| product | barrier (kJ/mol) | reaction energy (kJ/mol) | kind |
|---|---|---|---|
| CC(F)(Cl)CSC/C(Cl)=C\O | 86 | -57 | addition |
| C=C(Cl)[C@H](O)SC[C@](C)(F)Cl | 154 | -49 | addition |
| O/C=C(/Cl)CCC(F)(Cl)CS | 241 | -58 | addition |

* * *

Start: C=C/N=C(\C)NCS

| product | barrier (kJ/mol) | reaction energy (kJ/mol) | kind |
|---|---|---|---|
| CC1(NCS)CC=N1 | 177 | 69 | ring closure (ring of 4) |
| C=C/N=C(\C)[NH2+]C[S-] | 186 | 149 | [1,3] hydrogen shift |
| C=C(/N=C\C)NCS | 195 | 47 | [1,5] hydrogen shift |
| C=C[N-]/C(C)=N\C[SH2+] | 285 | 279 | [1,3] hydrogen shift |

* * *

Start: CC1(Cl)BNO1.S=C(Br)C1=CNO1

| product | barrier (kJ/mol) | reaction energy (kJ/mol) | kind |
|---|---|---|---|
| CC1(Cl)ONB1S/C(Br)=C1/CNO1 | 149 | -172 | addition |
| S/C(Br)=C1/ON[C@H]1C[C@]1(Cl)BNO1 | 214 | -86 | addition |

* * *

Start: Cc1nc(=O)o[nH]1.O/C(F)=C/P

| product | barrier (kJ/mol) | reaction energy (kJ/mol) | kind |
|---|---|---|---|
| CC1=N[C@](O)([C@H](P)C(=O)F)ON1 | 56 | -96 | addition |
| C/C(N=C=O)=N/O.O=C(F)CP | 70 | -72 |  |
| C[C@]1([C@@](O)(F)C=P)NOC(=O)N1 | 128 | -73 | addition |
| Cc1nc(=O)o[nH]1.F.O=C=CP | 129 | 17 | loss of hydrogen fluoride |
| CC1=N[C@H](O[C@](O)(F)C=P)ON1 | 176 | 18 | addition |

* * *

Start: C=C(S)S.Cc1nn(C)sn(C)[nH]1

| product | barrier (kJ/mol) | reaction energy (kJ/mol) | kind |
|---|---|---|---|
| Cc1nn(C)sn(C)n1CC(S)S | 250 | -30 | addition |